Easiest reactions found, calculated (gas phase, electronic energies; reactants and products apart; closed-shell steps only)

Reactions of CON1CC=C(C)C(F)C1=O
- C=O.CC1=CCN=C(O)C1F: energy change -16.9 ± 0.8 kcal/mol, barrier 49.8 ± 0.8 kcal/mol  (loss of formaldehyde)
- COn1ccc(C)cc1=O.F: energy change -10.8 ± 0.8 kcal/mol, barrier 58.6 ± 0.8 kcal/mol  (loss of hydrogen fluoride)
- CO/N=C/C=C(/C)C(F)C=O: energy change 17.9 ± 0.8 kcal/mol, barrier 76.8 ± 0.8 kcal/mol

Reactions of CCSCF.ClCOC1CC1
- CCSC(CCCF)OCCl: energy change -32.4 ± 0.8 kcal/mol, barrier 99.7 ± 2.2 kcal/mol